Calculated reactions (gas phase, electronic energies; relative to separate molecules; closed-shell steps only; ±0.6 kcal/mol)

CC(=O)NC[N:2]=[CH2:1].C[NH2:3] → CC(=O)NC[NH:2][CH2:1][NH:3]C (addition): broken N3–H4; formed C1–N3, N2–H4; barrier 39 kcal/mol

---

C1CO[C@@H]([C@H:2]([OH:1])[SH:3])C1 → C1COC([CH:2]=[S:3])C1.[OH2:1] (loss of water): broken O1–C2, S3–H4; formed O1–H4; barrier 47 kcal/mol

---

CC/C(=[CH:1]\Br)[CH:2](C)[CH:3]=[NH:4] → CC/C([CH2:1]Br)=[CH:2]\C.[CH:3]#[N:4] (loss of hydrogen cyanide): broken C2–C3, N4–H5; formed C1–H5; barrier 42 kcal/mol

CC/C(=[CH:1]\Br)[CH:2](C)[CH:3]=[NH:4] → CC/C([CH2:1]Br)=[CH:2]/C.[CH:3]#[N:4] (loss of hydrogen cyanide): broken C2–C3, N4–H5; formed C1–H5; barrier 45 kcal/mol

CC(/C(=C/Br)C[CH3:1])[CH:2]=[NH:3] → C[C@@H]1/C(=C/Br)C[CH2:1][C@H:2]1[NH2:3] (rearrangement): broken C1–H4; formed C1–C2, N3–H4; barrier 88 kcal/mol

CC/[C:1](C(C)C=[NH:3])=[CH:2]\Br → CC[C@:1]1([CH2:2]Br)[C@@H](C)C=[N:3]1 (rearrangement): broken N3–H4; formed C1–N3, C2–H4; barrier 90 kcal/mol

CC/[C:1](C(C)C=[NH:3])=[CH:2]\Br → CC[C@H:1]1[C@@H](C)C=[N:3][C@@H:2]1Br (rearrangement): broken N3–H4; formed C1–H4, C2–N3; barrier 90 kcal/mol

CC/C(=C\Br)[CH:1](C)[CH:2]=[NH:3] → CCC(=CBr)[CH2:1]C.[CH:2]#[N:3] (loss of hydrogen cyanide): broken C1–C2, N3–H4; formed C1–H4; barrier 97 kcal/mol

---

C=[C:3](/C=[N:4]/OCC)[N:2]=C=[CH2:1] → C=[C:3]=C[N:4](OCC)[CH2:1]C#[N:2] ([3,3] sigmatropic shift): broken N2–C3; formed C1–N4; barrier 47 kcal/mol

C=C=NC(=C)/[CH:1]=N/[O:2][CH2:3][CH3:4] → C=C=NC(=C)[CH2:1]N=[O:2].[CH2:3]=[CH2:4] (loss of ethylene): broken O2–C3, C4–H5; formed C1–H5; barrier 65 kcal/mol

CCO/N=C/C(N=C=[CH2:1])=[CH2:2] → CCO/N=C/C(=N\C#[CH:1])[CH3:2] ([1,5] hydrogen shift): broken C1–H3; formed C2–H3; barrier 81 kcal/mol

---

CP(/[CH:1]=[N:2]/C)[CH3:3] → CP1[CH:1]([NH:2]C)[CH2:3]1 (rearrangement): broken C3–H4; formed C1–C3, N2–H4; barrier 67 kcal/mol

CP(C)/C=[N:1]/[CH3:2] → CP(C)/C=[NH+:1]/[CH2-:2] ([1,2] hydrogen shift): broken C2–H3; formed N1–H3; barrier 73 kcal/mol

C/[N:1]=C/[P:2](C)[CH3:3] → C[N:1](/C=[P:2]/C)[CH3:3] ([1,3] shift of a group): broken P2–C3; formed N1–C3; barrier 80 kcal/mol

C/N=[CH:1]/[P:2](C)[CH3:3] → CN=[CH2:1].C[P:2]=[CH2:3] (fragmentation): broken C1–P2, C3–H4; formed C1–H4; barrier 111 kcal/mol

---

C/[N:1]=C\[SH:2].[CH2:3]=[PH:4] → C[N:1](C=[S:2])[PH:4][CH3:3] (addition): broken S2–H5; formed N1–P4, H5–C3; barrier 16 kcal/mol

S/[CH:1]=N\[CH3:2].[CH2:3]=[PH:4] → S[CH:1](N=[CH2:2])[CH2:3][PH2:4] (addition): broken C2–H5; formed C1–C3, H5–P4; barrier 24 kcal/mol

C/[N:2]=[CH:1]\S.[CH2:3]=[PH:4] → C[N:2]1[CH:1](S)[CH2:3][PH:4]1 ([2+2] cycloaddition): formed C1–C3, N2–P4; barrier 32 kcal/mol

C/N=C\[SH:1].[CH2:2]=[PH:3] → C/N=C\[S:1][PH:3][CH3:2] (addition): broken S1–H4; formed S1–P3, H4–C2; barrier 33 kcal/mol